Calculated reaction path (gas phase, electronic energies; ±0.03 eV)

C/N=C1\OCCC1=C=O → CN1C(=O)C2=C1OCC2 (ring closure (ring of 4))

16
reactant, positions in Å
C 2.019 1.800 -0.311
N 0.868 1.443 0.504
C 0.225 0.414 0.164
O 0.502 -0.360 -0.934
C -0.264 -1.572 -0.881
C -1.502 -1.264 -0.035
C -0.945 -0.165 0.829
C -1.395 0.260 1.990
O -1.795 0.620 3.015
H 1.770 1.854 -1.371
H 2.820 1.065 -0.196
H 2.390 2.768 0.013
H -0.499 -1.858 -1.901
H 0.347 -2.344 -0.414
H -2.319 -0.902 -0.662
H -1.842 -2.135 0.517

16
transition state, 1.40 eV above the reactant
C 1.900 1.769 0.394
N 0.493 1.433 0.269
C 0.086 0.283 -0.270
O 0.385 -0.421 -1.347
C -0.476 -1.620 -1.256
C -1.532 -1.407 -0.121
C -0.880 -0.240 0.549
C -0.675 0.730 1.537
O -0.857 1.171 2.609
H 2.327 1.983 -0.586
H 2.482 0.970 0.863
H 1.985 2.664 1.004
H -0.918 -1.756 -2.238
H 0.188 -2.450 -1.030
H -2.513 -1.179 -0.536
H -1.614 -2.304 0.488

16
product, 1.22 eV relative to the reactant
C 1.826 1.753 0.620
N 0.461 1.398 0.252
C 0.170 0.151 -0.330
O 0.319 -0.420 -1.508
C -0.530 -1.633 -1.371
C -1.468 -1.442 -0.137
C -0.680 -0.372 0.565
C -0.483 0.880 1.333
O -0.815 1.428 2.333
H 2.379 2.036 -0.273
H 2.345 0.933 1.125
H 1.781 2.610 1.287
H -1.052 -1.743 -2.315
H 0.154 -2.464 -1.219
H -2.463 -1.107 -0.435
H -1.569 -2.383 0.401

Changing bonds at start, saddle and product (Å; atoms numbered as listed): N2–C8 2.95, 1.86, 1.53